Calculated reactions, lowest barriers found (gas phase, electronic energies; products apart; ±0.6 kcal/mol)

Reactant: CC1=C(C=S)[C@H]2C[C@@H]12
Product: CC1=C[C@@H]2C[C@]12C=S
Barrier: 27.1 kcal/mol
Reaction energy: 2.1 kcal/mol

Reactant: CC1=C(C=S)[C@H]2C[C@@H]12
Product: C=C1CCC=C1C=S
Barrier: 70.0 kcal/mol
Reaction energy: -37.3 kcal/mol

Reactant: COC[C@]1(Cl)C[C@@H]1C
Product: C=C(COC)C(C)Cl
Barrier: 52.7 kcal/mol
Reaction energy: -8.0 kcal/mol

Reactant: COC[C@]1(Cl)C[C@@H]1C
Product: CO/C=C1\CC1C.Cl
Barrier: 66.9 kcal/mol
Reaction energy: 24.1 kcal/mol

Reactant: COC[C@]1(Cl)C[C@@H]1C
Product: COCC1=CC1C.Cl
Barrier: 69.8 kcal/mol
Reaction energy: 42.8 kcal/mol

Reactant: COC[C@]1(Cl)C[C@@H]1C
Product: COCC1=C(C)C1.Cl
Barrier: 71.5 kcal/mol
Reaction energy: 39.4 kcal/mol